Calculated reactions, lowest barriers found (electronic energies, gas phase; reactants and products apart; closed-shell steps only; from a machine-learned potential)

From N#CC(O)CN
* C=N.N=C=CO, ΔE = 57.5 ± 0.4 kcal/mol, activation energy 64.6 ± 0.4 kcal/mol
* NCC=O.[C-]#[NH+], ΔE = 34.8 ± 0.4 kcal/mol, activation energy 68.4 ± 0.5 kcal/mol
* N#C/C=C/N.O, ΔE = 4.1 ± 0.4 kcal/mol, activation energy 77.7 ± 0.4 kcal/mol
* N#CC1CN1.O, ΔE = 25.9 ± 0.4 kcal/mol, activation energy 87.1 ± 2.0 kcal/mol
* N=C1NCC1O, ΔE = 15.9 ± 0.4 kcal/mol, activation energy 88.4 ± 0.4 kcal/mol
* CN.N#CC=O, ΔE = 26.6 ± 0.4 kcal/mol, activation energy 103.0 ± 0.4 kcal/mol

* * *

From CNC(F)COC
* C/N=C\COC.F, ΔE = 17.7 ± 0.5 kcal/mol, activation energy 41.8 ± 0.5 kcal/mol
* C/N=C/COC.F, ΔE = 14.6 ± 0.5 kcal/mol, activation energy 43.3 ± 0.5 kcal/mol
* CN/C=C/OC.F, ΔE = 17.9 ± 0.5 kcal/mol, activation energy 45.1 ± 0.5 kcal/mol
* C[NH2+]C(F)[CH-]OC, ΔE = 72.9 ± 0.5 kcal/mol, activation energy 77.4 ± 0.5 kcal/mol
* C=C(F)NC.CO, ΔE = 15.5 ± 0.5 kcal/mol, activation energy 80.1 ± 0.5 kcal/mol
* C/N=C/F.COC, ΔE = 21.6 ± 0.5 kcal/mol, activation energy 87.4 ± 2.1 kcal/mol
* CF.COCC=N, ΔE = 23.8 ± 0.5 kcal/mol, activation energy 96.7 ± 0.5 kcal/mol
* C/N=C(\F)COC.[H][H], ΔE = 29.4 ± 0.5 kcal/mol, activation energy 105.9 ± 0.6 kcal/mol

* * *

From CCC(N)(O)C#N
* CCC(=O)C#N.N, ΔE = 10.4 ± 0.5 kcal/mol, activation energy 40.2 ± 0.5 kcal/mol
* CCC(=N)C#N.O, ΔE = 11.2 ± 0.5 kcal/mol, activation energy 57.6 ± 0.5 kcal/mol
* C/C=C(\N)C#N.O, ΔE = 11.1 ± 0.5 kcal/mol, activation energy 62.8 ± 0.5 kcal/mol

* * *

From CCC1=CPN1NO
* CC/C(C=P)=N\NO, ΔE = -3.2 ± 0.6 kcal/mol, activation energy 18.5 ± 0.6 kcal/mol
* CCC12C[PH]1=N2.N=O, ΔE = 6.3 ± 2.1 kcal/mol, activation energy 40.5 ± 0.6 kcal/mol

* * *

From N#CC(O)(CCc1ccccc1)C(F)F
* CCc1ccccc1.N#CC(=O)C(F)F, ΔE = 25.3 ± 1.1 kcal/mol, activation energy 101.4 ± 1.1 kcal/mol

* * *

From C1=CCC=C1.C=CC(=O)Cc1ccncc1
* C=C[C@@]1(Cc2ccncc2)O[C@@H]2C=C[C@H]1C2, ΔE = -6.3 ± 1.1 kcal/mol, activation energy 22.9 ± 1.1 kcal/mol

* * *

From CC(C)C(C)(O)C(=N)O
* CC(C)C(C)(O)C(N)=O, ΔE = -13.2 ± 0.6 kcal/mol, activation energy 34.5 ± 0.6 kcal/mol
* CC(C)C(C)(O)C#N.O, ΔE = 11.1 ± 0.6 kcal/mol, activation energy 65.0 ± 0.6 kcal/mol
* C=C(C(=N)O)C(C)C.O, ΔE = 14.8 ± 0.6 kcal/mol, activation energy 75.4 ± 0.6 kcal/mol
* CC(C)=C(C)C(=N)O.O, ΔE = 13.8 ± 0.7 kcal/mol, activation energy 79.2 ± 0.6 kcal/mol
* CC(C)C(C)O.N=C=O, ΔE = 7.0 ± 0.6 kcal/mol, activation energy 87.4 ± 0.7 kcal/mol

* * *

From CC1=C2CC12N.OP1=CC=1
* CC1=CCC1(N)C1=P(O)=C1, ΔE = -64.4 ± 0.7 kcal/mol, activation energy 13.9 ± 0.7 kcal/mol